Calculated reactions (electronic energies, gas phase; closed-shell steps only; machine-learned potential, ±0.3 kcal/mol)

Reactions of CC1(O)C=CCC1

| product | barrier (kcal/mol) |
|---|---|
| CC1=CC=CC1.O | 61.5 |
| CC1=CCC=C1.O | 63.7 |
| C=C1C=CCC1.O | 64.5 |
| C[C@@]12CCC[C@@H]1O2 | 71.3 |
| C.OC1=CC=CC1 | 75.3 |
| CC/C=C\C(C)=O | 83.8 |
| C.O=C1C=CCC1 | 85.9 |